Calculated reaction energies (electronic energies, gas phase; products apart, ions in contact; closed-shell steps only)

# CN/C=C1/S/C(=C\N)C1=O
  C/N=C/C1=C(O)C(=C/N)/S1   ΔE 11.5 ± 0.7 kcal/mol
  CN/C=C1/SC([C]N)C1=O   ΔE 33.4 ± 0.7 kcal/mol

# CS/C(C)=C\C(C)SSC#N
  CS/C(C)=C\C(C)=S.N=C=S   ΔE 15.6 ± 0.8 kcal/mol
  CC1=CC(C)[S+](C)S1.N#C[S-]   ΔE 13.5 ± 0.8 kcal/mol
  C=C=CC(C)SSC#N.CS   ΔE 39.3 ± 0.8 kcal/mol

# [NH3+]Cc1ccc(C(F)(F)F)cc1
  C=[NH2+].FC(F)(F)c1ccccc1   ΔE 18.6 ± 0.8 kcal/mol

# [NH3+]Cc1ccccc1
  C=[NH2+].c1ccccc1   ΔE 19.4 ± 0.6 kcal/mol
  [NH3+]C=C1C=CCC=C1   ΔE 29.0 ± 0.6 kcal/mol

# [NH3+]CBr
  Br.C=[NH2+]   ΔE 11.3 ± 0.3 kcal/mol
  N.[CH2+]Br   ΔE 54.2 ± 0.2 kcal/mol
  [H][H].[NH2+]=CBr   ΔE 32.9 ± 0.2 kcal/mol
  C[NH2+]Br   ΔE 22.8 ± 0.2 kcal/mol

# [NH3+]Cc1cccs1
  NCc1ccc[sH+]1   ΔE 35.1 ± 0.5 kcal/mol
  NCC1C=CC=[S+]1   ΔE 20.6 ± 0.5 kcal/mol
  NCC1=[S+]CC=C1   ΔE 16.7 ± 0.5 kcal/mol
  C=C1C=C(C[NH3+])S1   ΔE 39.9 ± 0.5 kcal/mol
  [NH3+]CC1=CC1C=S   ΔE 62.7 ± 0.5 kcal/mol

# C#CCC[NH3+]
  C=C=C.C=[NH2+]   ΔE 25.7 ± 0.3 kcal/mol
  [NH3+]CC1C=C1   ΔE 18.7 ± 0.3 kcal/mol
  C#CC.C=[NH2+]   ΔE 19.3 ± 0.3 kcal/mol
  C#CCC=[NH2+].[H][H]   ΔE 37.0 ± 0.3 kcal/mol
  C=C1CC1[NH3+]   ΔE 8.9 ± 0.4 kcal/mol

# [NH3+]CC1CCC1
  [NH3+]C1CCCC1   ΔE -21.4 ± 0.4 kcal/mol
  CCC[CH+]CN   ΔE 36.4 ± 0.4 kcal/mol
  C=C1CCC1.[NH4+]   ΔE 17.6 ± 0.4 kcal/mol
  [H][H].[NH2+]=CC1CCC1   ΔE 28.9 ± 0.4 kcal/mol
  [NH3+]CCC1CC1   ΔE 0.3 ± 0.4 kcal/mol

# C[NH3+]
  C=[NH2+].[H][H]   ΔE 40.3 ± 0.2 kcal/mol

# CS(=O)(=O)C[NH3+]
  CS(=O)(=[OH+])CN   ΔE 10.0 ± 0.4 kcal/mol
  CS(=O)(O)=C[NH3+]   ΔE 35.5 ± 0.4 kcal/mol
  C=S(=O)(O)C[NH3+]   ΔE 40.9 ± 0.4 kcal/mol
  CS1(=O)=[O+]C1.N   ΔE 57.2 ± 0.5 kcal/mol
  CCS([NH3+])(=O)=O   ΔE 5.0 ± 0.4 kcal/mol

# CC(C)C[NH3+]
  C=C(C)C.[NH4+]   ΔE 13.6 ± 0.4 kcal/mol
  C=[NH2+].CCC   ΔE 31.5 ± 0.3 kcal/mol
  CC(C)C=[NH2+].[H][H]   ΔE 29.2 ± 0.3 kcal/mol

# CC#CC[NH3+]
  C=C=C(C)[NH3+]   ΔE 3.6 ± 0.4 kcal/mol
  C/C=C/C=[NH2+]   ΔE -27.6 ± 0.4 kcal/mol
  C=C=C=C[NH3+].[H][H]   ΔE 48.6 ± 0.3 kcal/mol